Calculated relative energies of isomers, kcal/mol (gas phase, electronic energies; best shapes found; machine-learned potential, ±0.6 kcal/mol)

| isomer | energy |
|---|---|
| CB1CCCC(C)(C)N1 | 0.0 |
| C=C(C)NB(C)CCC | 21.2 |
| CCCB(C)N=C(C)C | 22.6 |

| isomer | energy |
|---|---|
| FCCNCS | 0.0 |
| FCC[NH2+]C[S-] | 21.3 |
| F[CH-]C[NH2+]CS | 73.3 |

| isomer | energy |
|---|---|
| C=C1CN=C1CCN | 0.0 |
| C1CC2=C(CN1)CN2 | 1.9 |
| C=C1CN/C1=C\CN | 5.3 |
| C=C1CN/C1=C/CN | 6.9 |
| C=C=C(CCN)N=C | 14.0 |
| CC1=CN=C1CCN | 31.4 |

| isomer | energy |
|---|---|
| C=CNC=O | 0.0 |
| C1=NCCO1 | 5.8 |
| [C]1NCCO1 | 32.3 |
| OCC1C=N1 | 45.5 |
| C1O[C@H]2N[C@@H]12 | 51.5 |